Isomers, calculated energies in kcal/mol (gas phase, electronic energies; best shapes found; ±0.5 kcal/mol)

| isomer | energy |
|---|---|
| CCC1CSCN1 | 0.0 |
| CC/C=N/CSC | 13.7 |
| C/C=C\NCSC | 17.9 |
| CC(C)/C=[NH+]/C[S-] | 34.5 |